Calculated start, saddle point and product (gas phase, no zero-point energy; ±0.6 kcal/mol)

C=CC(C)CON → C[C@H]1CON[C@@H]1C

Reactant (Å):
C -0.527 0.729 2.035
C -0.664 -0.009 0.935
C 0.478 -0.568 0.142
C 0.423 -2.096 0.131
C 0.487 -0.067 -1.299
O 0.643 1.336 -1.409
N -0.647 1.963 -1.331
H 0.453 0.986 2.416
H -1.386 1.087 2.585
H -1.660 -0.248 0.574
H 1.411 -0.242 0.610
H 0.472 -2.492 1.144
H -0.507 -2.441 -0.322
H 1.252 -2.513 -0.442
H 1.347 -0.494 -1.817
H -0.426 -0.371 -1.817
H -0.563 2.723 -1.997
H -0.670 2.391 -0.410

Transition state (Å), 57.0 kcal/mol above it:
C -0.696 1.228 1.321
C -0.649 -0.168 0.996
C 0.466 -0.723 0.150
C 0.350 -2.232 -0.011
C 0.514 -0.065 -1.218
O 0.776 1.351 -1.113
N -0.404 2.068 -1.211
H 0.275 1.651 1.579
H -1.467 1.505 2.034
H -1.547 -0.768 1.093
H 1.417 -0.483 0.643
H 0.324 -2.719 0.962
H -0.569 -2.491 -0.540
H 1.190 -2.638 -0.574
H 1.336 -0.471 -1.811
H -0.426 -0.195 -1.758
H -0.050 3.026 -1.121
H -0.922 1.799 0.307

Product (Å), at -15.2 kcal/mol:
C -0.038 1.495 1.341
C -0.605 0.518 0.325
C 0.340 -0.670 0.053
C -0.372 -2.011 0.015
C 0.949 -0.289 -1.309
O 0.614 1.071 -1.515
N -0.755 1.092 -1.025
H 0.921 1.879 0.994
H 0.116 1.005 2.303
H -1.589 0.166 0.637
H 1.116 -0.685 0.821
H -0.801 -2.259 0.985
H -1.177 -1.984 -0.719
H 0.312 -2.814 -0.264
H 2.033 -0.361 -1.343
H 0.509 -0.902 -2.102
H -0.942 2.088 -0.961
H -0.715 2.335 1.496

Bond lengths, start to saddle to product (Å; atoms in order): N7–H18 1.02, 1.63, 2.81; C1–H18 2.96, 1.19, 1.09; C2–N7 3.00, 3.15, 1.47


N=C(OCO)/C(F)=C/O → C=O.NC(=O)/C(F)=C/O (loss of formaldehyde)

Reactant (Å):
N 0.795 -0.565 -1.541
C 0.249 -0.041 -0.516
O 0.127 -0.706 0.644
C 0.768 -1.994 0.655
O 0.155 -2.900 -0.181
C -0.311 1.309 -0.449
F -0.218 2.002 -1.593
C -0.878 1.851 0.630
O -1.377 3.106 0.606
H 0.806 0.099 -2.308
H 1.815 -1.834 0.394
H 0.658 -2.342 1.676
H 0.367 -2.610 -1.076
H -0.942 1.268 1.535
H -1.739 3.317 1.468

Transition state (Å), 18.1 kcal/mol above it:
N 0.568 -0.712 -1.471
C 0.142 -0.111 -0.395
O 0.131 -0.693 0.751
C 0.746 -2.257 0.669
O 0.345 -2.844 -0.405
C -0.348 1.267 -0.445
F -0.353 1.824 -1.666
C -0.763 1.945 0.626
O -1.214 3.211 0.527
H 0.493 -0.194 -2.331
H 1.801 -1.960 0.732
H 0.348 -2.623 1.615
H 0.580 -1.882 -1.246
H -0.736 1.456 1.588
H -1.467 3.526 1.396

Product (Å), at -2.4 kcal/mol:
N 0.110 -0.627 -1.288
C 0.017 0.155 -0.199
O 0.148 -0.249 0.951
C 0.606 -3.416 0.735
O 0.624 -3.418 -0.477
C -0.265 1.579 -0.479
F -0.399 1.925 -1.776
C -0.395 2.486 0.487
O -0.664 3.782 0.218
H -0.009 -0.235 -2.204
H 0.450 -2.487 1.297
H 0.745 -4.352 1.294
H 0.298 -1.614 -1.167
H -0.279 2.158 1.509
H -0.714 4.269 1.041

Bond lengths, start to saddle to product (Å; atoms in order): O3–C4 1.44, 1.68, 3.21; O5–H13 0.97, 1.30, 1.96; N1–H13 2.14, 1.19, 1.01